[1,5] hydrogen shift, calculated (electronic energies, gas phase; closed-shell steps only)

reaction energy, barrier in kcal/mol
NC([O-])Cc1ccco1>>NC([O-])/C=C1\C=CCO1  16.2 ± 0.7  85.3 ± 0.8
CC/N=N\C(C)=O>>C/C=N/N=C(/C)O  -19.4 ± 0.5  31.1 ± 0.6
CCC1=C(C#CCl)C1>>C/C=C1\CC1=C=CCl  -8.3 ± 0.6  49.0 ± 0.6
CC(C)=C1C=NC(C)O1>>Cc1ncc(C(C)C)o1  -15.7 ± 0.6  72.1 ± 0.6
C=C(C)C#CCC=O>>CC(C)=C=C=CC=O  4.6 ± 0.3  68.0 ± 0.3
Cc1ccc(CCl)cc1>>CC1C=CC(=CCl)C=C1  27.3 ± 0.6  97.3 ± 0.6
C#C/C(N)=C(\O)NN>>C=C=C(N)C(=O)NN  -23.3 ± 0.6  29.7 ± 0.6
C=C(F)C1=C(NN(S)CC)N1>>CCN(S)NC1=NC/1=C(\C)F  -27.4 ± 0.8  34.9 ± 0.8
C/C=C(\CC)C1=CCNC1>>CCC(CC)=C1C=CNC1  -3.9 ± 0.7  83.0 ± 0.7
C=C(N)OC(=S)CO>>CC(=[NH2+])O/C([S-])=C/O  6.0 ± 0.6  44.2 ± 0.6
ClCc1ccco1>>Cl/C=C1/C=CCO1  14.6 ± 0.5  90.1 ± 0.5
C=C(/C=C/N)CO>>C/C(=C\C=N)CO  -1.1 ± 0.5  82.6 ± 0.5
CC1OC(C=O)=C1C=S>>CC1OC(=C=O)/C1=C\S  17.6 ± 0.7  34.1 ± 0.6
C/C=C(\C=O)N(O)CC>>C=C/C(=C\O)N(O)CC  8.5 ± 0.6  38.3 ± 0.7
Cl[SiH2]c1ccco1>>Cl/[SiH]=C1\C=CCO1  39.0 ± 0.5  72.5 ± 0.5
CC1=C(C#CF)NN1C>>C=C1C(=C=CF)NN1C  -12.3 ± 0.6  41.4 ± 0.7
COc1ccc(CCl)cc1>>COC1C=CC(=CCl)C=C1  31.6 ± 0.7  98.8 ± 0.7
CN/C(NO)=C(/C)C=O>>C/N=C(NO)/C(C)=C\O  1.0 ± 0.6  4.8 ± 0.6
C/C(N)=N\C(=O)O>>C=C(N)N=C(O)O  21.9 ± 0.5  32.7 ± 0.5